Computed reactions and their energies (electronic energies, gas phase; products apart; from a machine-learned potential)

C#COC#CPCO

| product | reaction energy (kJ/mol) | kind |
|---|---|---|
| C#COC=C=P.C=O | 28 ± 2 | loss of formaldehyde |
| C=[C-][O+]=C=C=PCO | 115 ± 9 | [1,6] hydrogen shift |
| C#COC#CP=C.O | 38 ± 2 | loss of water |


CC#CO[C@H]1O[C@@H](C)C1=O

| product | reaction energy (kJ/mol) | kind |
|---|---|---|
| CC(=C=O)OC1=COC1C | 15 ± 2 | [3,3] sigmatropic shift |
| CC#CO[C@H]1O[C@@]2(C)O[C@@H]12 | 107 ± 2 |  |
| C=CC(=O)C(O)OC#CC | -42 ± 2 |  |
| CC#COC=O.CC1[C]O1 | 234 ± 2 |  |
| CC#COC1OC(C)=C1O | 71 ± 2 |  |
| CC#COC1[C]O1.CC=O | 300 ± 2 | loss of acetaldehyde |
| CC#COC(=O)/C(O)=C\C | -97 ± 2 |  |


CPC(=N)C(C#CCl)C=O

| product | reaction energy (kJ/mol) | kind |
|---|---|---|
| CPC#N.O=CC=C=CCl | -24 ± 3 |  |
| CPC(=N)C1=C=C(Cl)OC1 | 71 ± 3 |  |